Loss of hydrogen bromide: 12 computed examples (electronic energies, gas phase; products apart; closed-shell steps only; from a machine-learned potential, ±0.6 kcal/mol)

(barrier, reaction energy; kcal/mol)
- CC[C@@](Cl)(Br)[C@@H](C)O → Br.C/C=C(/Cl)C(C)O: 47, +20
- CCC(Br)=C=C1CN1 → Br.CCC#CC1=NC1: 30, +13
- CC#C/C(Br)=N/O → Br.CC#CC#[N+][O-]: 33, +23
- C=C(O)C(=O)C(C)Br → Br.C=CC(=O)C(=C)O: 58, +20
- CC1=C(O)SC(=C=CBr)C1 → Br.C#Cc1cc(C)c(O)s1: 34, +2
- C=C[C@@H](F)C[C@@H](C)Br → Br.C=CCC(F)C=C: 53, +24
- CC1=C(CBr)C(O)(CN)C1 → Br.C=C1C(C)=CC1(O)CN: 73, +24
- C[Si](C)(C)CO/C=C/Br → Br.C#COC[Si](C)(C)C: 82, +40
- CNC[C@@](O)(C=N)[C@](C)(O)Br → Br.C=C(O)C(O)(C=N)CNC: 38, +21
- CC(C)(C)CO/C=C\Br → Br.CC1(C)CC=COC1: 81, -4
- CC1(C)OCCCC1Br → Br.CC1(C)C=CCCO1: 56, +21
- CSN(C)C(O)Br → Br.CSN(C)C=O: 8, 0